Loss of hydrogen: 12 computed examples (gas phase, no zero-point energy; closed-shell steps only; from a machine-learned potential)

(barrier; eV)
C/C=C\C1CC1>>C=CC=C1CC1.[H][H]  3.24 ± 0.01
C/C(=C/N)O[SiH2]N>>CC1=CN[SiH](N)O1.[H][H]  1.99 ± 0.02
O/C=C\C1CC1>>O=CC=C1CC1.[H][H]  3.09 ± 0.01
[SiH3]C=C(C1CC1)C1CC1>>C1=C(C2CC2)[C@H]2C[C@H]2[SiH2]1.[H][H]  3.09 ± 0.03
CC(Cl)=C(O)O>>C=C(Cl)C(=O)O.[H][H]  3.66 ± 0.02
O[C@]1(S)CCC[C@@H]([SiH3])C1>>O[C@]12CCC[C@H](C1)[SiH2]S2.[H][H]  2.35 ± 0.03
OCCCC(=[OH+])O[B-](F)(F)F>>O=CCCC(=[OH+])O[B-](F)(F)F.[H][H]  4.01 ± 0.04
[SiH3]/C=C\C1CC1>>C1=C[C@H]2C[C@H]2[SiH2]1.[H][H]  3.12 ± 0.02
C[BH2-]/[NH+]=C/S>>C/[BH-]=N\C=[SH+].[H][H]  1.88 ± 0.02
C/C=C(\O)C(C)(O)O>>C=CC(=O)C(C)(O)O.[H][H]  2.82 ± 0.01
C/N=C(\C)C(C)(C)Cl>>C=NC(=C)C(C)(C)Cl.[H][H]  2.95 ± 0.02
N/C=C(\CCl)C1CC1>>N=C/C(=C\Cl)C1CC1.[H][H]  3.22 ± 0.02